[R]CN=C(C)OC (loss of formaldehyde): calculated barriers against R (gas phase, electronic energies; products apart; closed-shell steps only; lowest routes found; ±0.03 eV)

R = formyl: CO/C(C)=N/CC=O → C=O.C[C]NCC=O

barrier, reaction energy (eV)
tert-butyl: 3.76, 2.52
dimethylamino: 3.79, 2.47
2-thienyl: 3.83, 2.70
formyl: 3.93, 2.60
2-hydroxyethyl: 3.95, 2.63
cyano: 3.98, 2.62